Computed reactions, easiest found (gas phase, no zero-point energy; relative to separate molecules)

Reactions of C1=CCC=C1.N#CN
* NC1=N[C@@H]2C=C[C@H]1C2, barrier 24.0 ± 0.6 kcal/mol, ΔE -12.4 ± 0.6 kcal/mol  ([4+2] cycloaddition)
* N=C=NC1C=CCC1, barrier 30.5 ± 0.6 kcal/mol, ΔE -10.2 ± 0.6 kcal/mol  (addition)
* N=C(N)C1C=CC=C1, barrier 31.4 ± 0.6 kcal/mol, ΔE -18.4 ± 0.6 kcal/mol  (addition)
* N=C=NC1CC=CC1, barrier 35.5 ± 0.6 kcal/mol, ΔE -10.9 ± 0.6 kcal/mol  (addition)
* N#CNC1C=CCC1, barrier 44.2 ± 0.6 kcal/mol, ΔE -14.8 ± 0.6 kcal/mol  (addition)
* N/C=N/C1C=CC=C1, barrier 44.4 ± 0.6 kcal/mol, ΔE -7.7 ± 0.6 kcal/mol  (addition)

---

Reactions of C1=CCC=C1.N#CCC#N
* N#CCC1=N[C@@H]2C=C[C@H]1C2, barrier 22.1 ± 0.7 kcal/mol, ΔE -9.3 ± 0.7 kcal/mol  ([4+2] cycloaddition)
* N#CC=C=NC1CC=CC1, barrier 38.8 ± 0.7 kcal/mol, ΔE 0.8 ± 0.7 kcal/mol  (addition)
* N#CCC1=N[C@@H]2CC=C[C@H]12, barrier 63.2 ± 0.8 kcal/mol, ΔE -3.2 ± 0.7 kcal/mol  ([2+2] cycloaddition)
* N#CCC(=N)C1C=C=CC1, barrier 88.8 ± 0.7 kcal/mol, ΔE 52.4 ± 2.1 kcal/mol  (addition)